Loss of hydrogen bromide, calculated (electronic energies, gas phase; products apart; closed-shell steps only; from a machine-learned potential, ±2 kJ/mol)

barrier, reaction energy in kJ/mol
C=C1CC1(Br)NC | Br.C=C1C=C1NC | 134 | 124
O=C1C[C@@](O)(Br)[C@@H]1Br | Br.O=C1CC(=O)C1Br | 149 | 51
C=C(C)CC(C)(Br)CS | Br.C=C(C)/C=C(/C)CS | 189 | 84
C=C(C)C(Br)C(C)C | Br.C=C(C)C=C(C)C | 222 | 81
C[C@@H]1CC(=O)[C@H]1CBr | Br.C=C1C(=O)CC1C | 244 | 89
C[C@@H](CBr)[C@@](C)(N)F | Br.C=C(C)C(C)(N)F | 245 | 84